Ring closure (ring of 4): 12 computed examples (gas phase, electronic energies; closed-shell steps only)

barrier in kJ/mol
- C=C(N)C(Br)=C=O → NC1=C(Br)C(=O)C1: 57 ± 2
- C=C(C=C=S)C(O)F → OC(F)C1=CC(=S)C1: 144 ± 2
- CC#C/C(=C/C)N=O → CC#CC1=NOC1C: 155 ± 2
- C=C(CCl)/N=C\C → CC1CC(CCl)=N1: 181 ± 2
- C=N/C=C\COC → COCC1C=NC1: 181 ± 2
- C=C(C(=N)N)/C(F)=C/C → CC1CC(C(=N)N)=C1F: 185 ± 3
- C=C(C)/C(=C\C)C(C)C → CC1=C(C(C)C)C(C)C1: 190 ± 2
- C=C/C=C(/C)CCN → CC1(CCN)C=CC1: 204 ± 2
- C=C(C)C1=CCCSN1 → CC1=C2NSCCC2C1: 209 ± 3
- C/C(=C/N=N)CS → CC1(CS)C=NN1: 213 ± 2
- C#CC1(NC)CO1 → C[NH+]1C=[C-]C12CO2: 243 ± 2
- C=C1C=NC(=C)C(Br)(CC)C1 → C=C1C[C@](Br)(CC)C2=N[C@@H]1C2: 292 ± 3